[R]C(O)(C#N)CCCl: computed barriers for 5 substituents R (gas phase, no zero-point energy; products apart; closed-shell steps only; lowest routes found; from a machine-learned potential, ±0.03 eV)

R = difluoromethyl: N#CC(O)(CCCl)C(F)F → O=C(CCCl)C(F)F.[C-]#[NH+]

barrier, reaction energy (eV)
R = 4-aminophenyl, 2.41, +1.10
R = methylthio, 2.43, +0.81
R = methoxymethyl, 2.79, +1.35
R = difluoromethyl, 3.04, +1.35
R = carbamoyl, 3.38, +1.23